Computed reactions, easiest found (gas phase, no zero-point energy; products apart; closed-shell steps only)

product, reaction energy, barrier (kcal/mol)

ON[C@@H](S)[C@H]1CO1
O[NH2+][C@@H]([S-])[C@H]1CO1	16.4 ± 0.5	31.4 ± 0.5  ([1,3] hydrogen shift)
N=C(S)C1CO1.O	-29.7 ± 0.5	64.1 ± 0.5  (loss of water)
N=O.SCC1CO1	30.9 ± 0.5	107.4 ± 0.5

* * *

CC(C)C(S)N/C=C/N
CC(C)C([S-])[NH2+]/C=C/N	21.0 ± 0.6	31.3 ± 0.7  ([1,3] hydrogen shift)
CC(C)/C=N\C=C\N.S	14.2 ± 0.6	34.9 ± 0.6  (loss of hydrogen sulfide)
CC(C)C([S-])/[NH+]=C/CN	18.5 ± 0.6	37.2 ± 0.6  ([1,5] hydrogen shift)
CC(C)=CN/C=C/N.S	18.1 ± 0.6	38.8 ± 0.6  (loss of hydrogen sulfide)
CC(C)[C@@H]1NC[C@H](N)S1	-16.9 ± 0.6	43.5 ± 0.6
CC(C)=CS.N=CCN	15.9 ± 0.6	56.1 ± 0.7
CC(C)C(S)/N=C/CN	-1.6 ± 0.6	65.7 ± 0.6  ([1,3] hydrogen shift)

* * *

COCc1ccc(Cl)cc1
C=C1C=CC(Cl)=CC1.C=O	39.6 ± 0.7	64.6 ± 0.7  (loss of formaldehyde)
C.O=Cc1ccc(Cl)cc1	-4.6 ± 0.7	88.2 ± 2.1  (loss of methane)